Isomers by computed energy, kcal/mol (electronic energies, gas phase; best shapes found; from a machine-learned potential)

isomer,energy
CCC(C)S(C)=O,0.0
[CH2-][S+](O)C(C)CC,27.8 ± 0.5
CC[C-](C)[S+](C)O,28.9 ± 0.5
C[CH-][S+](C)OCC,37.5 ± 0.5
CC[CH-][S+](C)OC,40.0 ± 0.5

isomer,energy
CCC(=O)S,0.0
CCC(O)=S,2.5 ± 0.3
C/C=C(/O)S,18.2 ± 0.3

isomer,energy
O=C1C=CN=C1,0.0
O=C1C=C=NC1,48.8 ± 2.1
[O-]C1=C[N+]#CC1,54.3 ± 2.1
OC1=CN=C=C1,63.5 ± 2.1
OC1=C=CN=C1,67.0 ± 2.1

isomer,energy
C=C1OC(C)SC1=O,0.0
C=C1OC(S)CC1=O,8.2 ± 0.6
C=COC(=C)C(O)=S,25.7 ± 0.6
C=C(O)C(=C)OC=S,28.1 ± 0.6
C=C1O[C@H]2C[C@]1(O)S2,29.2 ± 0.6
C=C1OC([S-])CC1=[OH+],61.2 ± 2.1